Computed reactions, easiest found (electronic energies, gas phase; relative to separate molecules; products apart, ions in contact; closed-shell steps only; from a machine-learned potential, ±3 kJ/mol)

**CC(C)(N)SF.OC[C@@H]1C[C@H]1F**
  CC(C)(N)[S+]1CC(CO)C1F.[F-]   reaction energy +24 kJ/mol, barrier 272 kJ/mol
  CC(C)(N)SC(CO)CC(F)F   reaction energy -213 kJ/mol, barrier 328 kJ/mol

**CS(=O)/C=C/[N+](=O)[O-].O**
  C[S+](O)[CH-]C(O)[N+](=O)[O-]   reaction energy +23 kJ/mol, barrier 122 kJ/mol  (addition)
  CS(=O)C(O)C[N+](=O)[O-]   reaction energy -78 kJ/mol, barrier 195 kJ/mol  (addition)
  CS(=O)/C=C/O.O=NO   reaction energy -3 kJ/mol, barrier 206 kJ/mol
  CS(=O)/C=C/[N+]([O-])(O)O   reaction energy +158 kJ/mol, barrier 219 kJ/mol  (addition)